Loss of acetaldehyde, calculated (gas phase, no zero-point energy; products apart; closed-shell steps only; from a machine-learned potential, ±0.6 kcal/mol)

reaction energy in kcal/mol
- C=C1C=CN1C(=O)OC(C)O → C=C1C=CN1C(=O)O.CC=O: 14.7
- C=COC(C)[SiH2]C → C=C[SiH2]C.CC=O: 3.1
- C=CC(=C\Br)/C(N)=N/C(C)O → C=C/C(=C\Br)C(=N)N.CC=O: 13.4
- C=C(C#CCl)C(C)O → C=C=C=CCl.CC=O: 19.1
- CN=C=C(C)C(C)O → CC=C=NC.CC=O: 15.5
- CC(=O)C1CCN=C1C → CC1=CCC=N1.CC=O: 26.7
- C/N=C(/CO)SCC=O → C=NC(=S)CO.CC=O: 16.6
- CCC(=C=C(C)C)C(C)O → CC=O.CCC=C=C(C)C: 15.8
- CC(=O)N(S)CCC(C)O → CC=O.CCN(S)C(C)=O: 13.2
- C/C=N/[C@@H]([C@@H](C)O)[C@@H](C)SC → C/C=N/CC(C)SC.CC=O: 16.3